Computed reactions, easiest found (gas phase, no zero-point energy; relative to separate molecules; machine-learned potential, ±0.05 eV)

reactant: C=CC(=C)OC.COC(=O)CC(F)(F)F
product: C=CC(C)(OC)O/C(=C\C(F)(F)F)OC
barrier: 1.70 eV
reaction energy: +0.65 eV